Computed reactions and barriers (gas phase, electronic energies; reactants and products apart; ±0.8 kcal/mol)

C[C@H](Br)[C@H:1]1C[O:2]1.C[P:4](C)(C)=[CH2:3] → CC(Br)[CH:1]1C[O:2][P:4](C)(C)(C)[CH2:3]1 (two become one): broken C1-O2; formed C1-C3, O2-P4; barrier 42 kcal/mol   reaction energy -57 kcal/mol

C[C@H:1](Br)[C@H]1CO1.C[P:3](C)(C)=[CH2:2] → C[C:1](Br)(C1CO1)[CH3:2].C[P:3](C)C (exchange): broken C1-H4, C2-P3; formed C1-C2, H4-C2; barrier 50 kcal/mol   reaction energy -29 kcal/mol

---

BrCCC[NH2:1].C[P:3](C)(C)=[CH2:2] → C[P:3](C)(C)([NH:1]CCCBr)[CH3:2] (addition): broken N1-H4; formed N1-P3, H4-C2; barrier 22 kcal/mol   reaction energy -7 kcal/mol

---

C[CH:1](Br)C1CC1.C[P:3](C)(C)=[CH2:2] → C[C:1](Br)(C1CC1)[P:3](C)(C)(C)[CH3:2] (addition): broken C1-H4; formed C1-P3, H4-C2; barrier 30 kcal/mol   reaction energy 4 kcal/mol

CC(Br)[CH:1]1CC1.C[P:3](C)(C)=[CH2:2] → CC(Br)[C:1]1([CH3:2])CC1.C[P:3](C)C (exchange): broken C1-H4, C2-P3; formed C1-C2, H4-C2; barrier 63 kcal/mol   reaction energy -29 kcal/mol

BrC(C1CC1)[CH3:1].C[P:3](C)(C)=[CH2:2] → C[PH:3](C)(C)[CH2:2][CH2:1]C(Br)C1CC1 (addition): broken C1-H4; formed C1-C2, H4-P3; barrier 96 kcal/mol   reaction energy 8 kcal/mol